Computed reactant, transition state and product (electronic energies, gas phase; from a machine-learned potential, ±3 kJ/mol)

C[C@H]1NCNN[C@]1(C)N → C[C@H]1NCN[N-][C@]1(C)[NH3+] ([1,3] hydrogen shift)

Start (Å)
C 0.30 -0.95 1.95
C 0.04 0.17 0.95
N 1.30 0.85 0.65
C 1.10 1.92 -0.30
N 0.39 1.58 -1.53
N -0.80 0.84 -1.29
C -0.68 -0.28 -0.34
C 0.05 -1.42 -1.04
N -2.06 -0.60 -0.02
H 0.69 -0.52 2.87
H 1.04 -1.65 1.56
H -0.60 -1.50 2.18
H -0.62 0.91 1.41
H 1.98 0.18 0.30
H 2.07 2.34 -0.59
H 0.52 2.70 0.20
H 0.96 1.02 -2.15
H -1.49 1.49 -0.91
H 0.06 -2.32 -0.43
H 1.08 -1.17 -1.28
H -0.47 -1.64 -1.98
H -2.11 -1.42 0.58
H -2.55 -0.83 -0.88

Saddle point (Å), 240 kJ/mol above the start
C 0.39 -1.08 1.83
C 0.12 0.11 0.92
N 1.36 0.83 0.68
C 1.14 1.98 -0.21
N 0.47 1.70 -1.45
N -0.72 0.96 -1.26
C -0.57 -0.22 -0.41
C -0.02 -1.45 -1.12
N -2.06 -0.35 -0.18
H 0.76 -0.73 2.79
H 1.14 -1.74 1.40
H -0.52 -1.67 2.00
H -0.54 0.82 1.43
H 2.04 0.20 0.26
H 2.11 2.43 -0.43
H 0.53 2.69 0.34
H 1.09 1.22 -2.10
H -2.12 0.69 -0.63
H -0.02 -2.35 -0.51
H 1.02 -1.24 -1.42
H -0.58 -1.61 -2.03
H -2.34 -0.44 0.79
H -2.49 -1.06 -0.76

Product (Å), 238 kJ/mol from the start
C 0.36 -1.06 1.83
C 0.12 0.14 0.92
N 1.37 0.84 0.69
C 1.19 1.97 -0.23
N 0.50 1.67 -1.47
N -0.73 1.01 -1.25
C -0.57 -0.16 -0.43
C -0.00 -1.39 -1.14
N -2.06 -0.39 -0.17
H 0.72 -0.72 2.80
H 1.10 -1.73 1.40
H -0.55 -1.64 1.99
H -0.54 0.86 1.43
H 2.04 0.19 0.29
H 2.17 2.38 -0.46
H 0.59 2.71 0.30
H 1.11 1.14 -2.09
H -2.34 0.56 -0.54
H -0.00 -2.30 -0.54
H 1.03 -1.18 -1.43
H -0.57 -1.55 -2.06
H -2.30 -0.53 0.80
H -2.44 -1.13 -0.75

Bond lengths, start to saddle to product (Å; atoms in order): N6–H18 1.01, 1.55, 1.81; N9–H18 2.34, 1.13, 1.05